Isomers, calculated energies in kcal/mol (electronic energies, gas phase; best shapes found; machine-learned potential, ±0.6 kcal/mol)

isomer,energy
N/C=N/C(Cl)=C(\O)CN,0
N=CN/C(Cl)=C(\O)CN,8
N/C=N/[C@@H](Cl)[C@]1(O)CN1,15
NC[C@@]1(O)C(Cl)=N[C@@H]1N,15
NC/N=C(\Cl)C1(O)CN1,23

isomer,energy
C[C@@]1(F)SC[C@@H]1O,0
C=C(F)C(O)CS,8
C[C@@]1(F)O[C@@H]1CS,11

isomer,energy
CC(=N)[C@@]1(O)S[C@H]1C,0
CC1=C(O)C(C)SN1,3
C/C=C(O)\C(C)=[NH+]/[S-],14
CCSNC(C)=C=O,19

isomer,energy
CC(=O)c1cc(CBr)on1,0
C=C(O)c1cc(CBr)on1,9
C=C(O)/C(C=C=CBr)=N/O,54

isomer,energy
C1=CN=C(C2CC2)C1,0
C=CC1=N[C@@H]2C[C@@H]2C1,2
C1=CC2=NCC(C1)C2,22
C1=NC2=CCCC1C2,25
C1=NC2=CC1CCC2,29
C1N=C2C[C@@H]1[C@@H]1C[C@H]21,60

isomer,energy
CO[C@@H](C)[C@@H]1[BH2-][NH2+]1,0
COCCC1[BH2-][NH2+]1,2
[BH3-]/[NH+]=C/C(C)OC,5